[4+2] cycloaddition: 6 computed examples (gas phase, no zero-point energy; relative to separate molecules; machine-learned potential, ±0.9 kcal/mol)

(barrier, reaction energy; kcal/mol)
CC#CC(C)=S.CC1=C(CS)C1>>CC1=C=C(C)[C@]2(C)C[C@]2(CS)S1  12.3  -45.8
C=NC(=C)F.FCCC1=NN(F)O1>>FCCC12CC(F)=NCN1N(F)O2  25.7  -42.0
C#CC(S)CC.C=C1ON(O)C1=C>>CCC(S)C1=CCC2=C(C1)ON2O  26.5  -50.6
C=C(C)c1cnon1.C=NOCC=O>>C=NOCC1OCC(C)=C2C=NON21  32.8  +9.4
Cn1[pH]ccc1=S.N#CC1=CCN1>>CN1P[C@H]2C=C1S[C@@H]1CN[C@@]12C#N  38.1  +15.0
CCPC(=O)Br.S=C1C=CPC1>>CCP[C@]1(Br)OSC2=C[C@@H]1PC2  44.6  +41.7